Loss of chloride, calculated (gas phase, no zero-point energy; machine-learned potential, ±0.02 eV)

(barrier; eV)
C[N+](C)([O-])CCCl → C=C[N+](C)(C)O.[Cl-]: 1.62
N[C@]1(Cl)N=CCC[C@@H]1CCl → NC1=[NH+]C=CCC1CCl.[Cl-]: 0.94
C[N+](C)([O-])CCCCl → C[N+]1(C)CCCO1.[Cl-]: 1.13
C[N+](C)([O-])CCCCl → C=CC[N+](C)(C)O.[Cl-]: 1.44
C[N+](C)([O-])CCCl → C[N+]1(C)CCO1.[Cl-]: 1.14